[1,3] hydrogen shift, calculated (electronic energies, gas phase; closed-shell steps only; ±2 kJ/mol)

(barrier, reaction energy; kJ/mol)
NC(=O)C(=O)CC(=O)C(F)F → NC(=O)/C(O)=C/C(=O)C(F)F: 292, -13
CS(=O)C(=O)CC=O → CS(=O)C(=O)/C=C/O: 254, +10
COC(=O)C(=O)CC(=O)C(C)=O → COC(=O)C(=O)/C=C(\O)C(C)=O: 284, -18
O=C(Br)CC(=O)C(=O)O → O=C(Br)/C=C(/O)C(=O)O: 272, +22
NC(=O)CC(=O)C(F)(F)F → NC(=O)/C=C(/O)C(F)(F)F: 289, +42
CC(O)O/C(N)=N/C(=N)O → CC(O)O/C(N)=N/C(N)=O: 127, -76
O=CCC(=O)c1ccccc1 → O=C/C=C(\O)c1ccccc1: 235, -19
COC(=O)C(=O)CC(=O)C(C)=O → COC(=O)/C(O)=C\C(=O)C(C)=O: 266, +20
CC(=O)OC(=O)CC(=O)c1ccco1 → CC(=O)OC(=O)/C=C(\O)c1ccco1: 237, +1
CC(=O)C(Cl)=C(C)C → C=C(O)C(Cl)=C(C)C: 283, +56